Isomers by computed energy, kJ/mol (gas phase, no zero-point energy; best shapes found)

isomer,energy
N=CC(=O)C(Cl)(Cl)C=N,0
N=C1C(=O)C(Cl)(Cl)C1N,8 ± 3
N=C=C(O)C(Cl)(Cl)C=N,73 ± 3
N=C=C1OC(N)C1(Cl)Cl,110 ± 3

---

isomer,energy
C#CC(/N=C\O)=C(/N)CC,0
C#CC1=NCOC1(N)CC,14 ± 3
C#C/C(=N/CO)C(=N)CC,85 ± 3

---

isomer,energy
NC(=C=CO)CC(=O)O,0
CC(N)(C#CO)C(=O)O,60 ± 3
NC1=C=C(O)CC1(O)O,98 ± 3
CC(O)(O)C(=N)C#CO,114 ± 3
NC1(C#CO)CC1(O)O,204 ± 3
[NH3+]C1(C#C[O-])CC1(O)O,246 ± 3
OC1=[C-]C2(CC2(O)O)[NH2+]1,394 ± 3

---

isomer,energy
CC12CCCN1C(=O)O2,0
CC1(N=C=O)CCCO1,8 ± 3
CC(=O)CCCN=C=O,16 ± 3

---

isomer,energy
C=NC(C)(CC)CC,0
CCC(/C=N\C)CC,2 ± 2
CCC1(CC)CN1C,60 ± 2
[CH2-][N+](C)=C(CC)CC,153 ± 2
CCC1(CC)[CH-][NH+]1C,266 ± 2

---

isomer,energy
CC(C)(C)NOC=O,0
CC1(C)CC(O)ON1,24 ± 2
CC(C)(CC=O)NO,47 ± 2

---

isomer,energy
CO[C@@H]1OCO[C@@H]1C,0
COC1CCOCO1,0
COCOCCC=O,37 ± 1
C=CC(OC)OCO,63 ± 1
CO/C=C/COCO,65 ± 1

---

isomer,energy
C=C(C)NC(=S)CCC,0
CCCC(=S)N=C(C)C,4 ± 3
C=C1CSC(CCC)N1,11 ± 3
C=C(C)/N=C(/S)CCC,38 ± 3
CC/C=C(\[S-])[NH+]=C(C)C,97 ± 3

---

isomer,energy
CC1=NCC/C1=N/N,0
CC1=C(N=N)CCN1,18 ± 2
C=C1NCC/C1=N/N,25 ± 2
C=C1NCC=C1NN,47 ± 2
C=C1NCC[C-]1[NH+]=N,103 ± 2
C=C1[NH2+]CC=C1[N-]N,257 ± 2

---

isomer,energy
BC(=C)C(C)CO,0
B[C@@]1(C)[C@H](C)[C@H]1O,20 ± 2
B[C@@]1(C)C[C@@H]1CO,25 ± 2
B[C@@H](O)[C@H](C)C=C,31 ± 2